Computed reactions, easiest found (electronic energies, gas phase; relative to the pair in contact; products in contact; ±0.6 kcal/mol)

reactant: C=CC(=O)CB(O)O.C[S-]
product: CSC/C=C(\[O-])CB(O)O
barrier: 13.8 kcal/mol
reaction energy: -4.3 kcal/mol

reactant: C=CC(=O)CB(O)O.C[S-]
product: C=CC(=O)C=[B-](O)O.CS
barrier: 20.4 kcal/mol
reaction energy: +16.1 kcal/mol

reactant: C=CC(=O)CB(O)O.C[S-]
product: CSC(C)C(=O)CB([O-])O
barrier: 23.8 kcal/mol
reaction energy: -5.2 kcal/mol

reactant: C=CC(=O)CB(O)O.C[S-]
product: C=C.CSC(=O)CB([O-])O
barrier: 52.2 kcal/mol
reaction energy: +13.3 kcal/mol

---

reactant: C=CC(=O)CCF.C[S-]
product: C=C/C([O-])=C/CF.CS
barrier: 9.1 kcal/mol
reaction energy: +0.5 kcal/mol

---

reactant: CC(=O)/C=C/CO.C[S-]
product: CSC(/C=C(/C)[O-])CO
barrier: 8.3 kcal/mol
reaction energy: -6.2 kcal/mol

reactant: CC(=O)/C=C/CO.C[S-]
product: C=C([O-])/C=C/CO.CS
barrier: 22.7 kcal/mol
reaction energy: +18.8 kcal/mol

reactant: CC(=O)/C=C/CO.C[S-]
product: C/C([O-])=C/CCO.C=S
barrier: 31.9 kcal/mol
reaction energy: +22.8 kcal/mol

reactant: CC(=O)/C=C/CO.C[S-]
product: CC(=O)/C=C/C[O-].CS
barrier: 69.9 kcal/mol
reaction energy: +23.6 kcal/mol

reactant: CC(=O)/C=C/CO.C[S-]
product: CSC/C=C/C(C)=O.[OH-]
barrier: 74.6 kcal/mol
reaction energy: +21.2 kcal/mol